Easiest reactions found, calculated (gas phase, electronic energies; relative to separate molecules; closed-shell steps only)

C/N=C(/S)C1CS1
- CNC(=S)C1CS1: reaction energy -18.2 ± 0.5 kcal/mol, activation energy 28.1 ± 0.5 kcal/mol  ([1,3] hydrogen shift)
- C/N=C(S)\C=C/S: reaction energy -0.5 ± 0.5 kcal/mol, activation energy 55.3 ± 2.1 kcal/mol

---

C1=CCC=C1.COCF
- FCOCC1C=CCC1: reaction energy -21.2 ± 0.6 kcal/mol, activation energy 56.2 ± 2.1 kcal/mol  (addition)
- CO[C@@H](F)[C@H]1C=CCC1: reaction energy -24.2 ± 0.6 kcal/mol, activation energy 56.4 ± 2.1 kcal/mol  (addition)